Calculated reactions, lowest barriers found (gas phase, no zero-point energy; relative to the pair in contact; products in contact; ±2 kJ/mol)

C=CCC=N.C=C[O-]

| product | reaction energy (kJ/mol) | barrier (kJ/mol) |
|---|---|---|
| C=C/C=C\[NH-].C=CO | 17 | 44 |
| C=C/C=C\[NH-].CC=O | -16 | 74 |
| C=CC.C=CO.[C-]#N | -58 | 156 |
| C=COC=N.C=C[CH2-] | 164 | 186 |

CC(=O)[O-].N=CBr

| product | reaction energy (kJ/mol) | barrier (kJ/mol) |
|---|---|---|
| CC(=O)O.[Br-].[C-]#[NH+] | -127 | 13 |
| CC(=O)OC=N.[Br-] | -104 | 39 |